Calculated reactions, lowest barriers found (electronic energies, gas phase; products apart; closed-shell steps only)

From C=C(C)C(=O)[SiH2]S
  CC1(C)C(=O)[SiH]1S   reaction energy +89 ± 2 kJ/mol   activation energy 204 ± 2 kJ/mol
  CC1(C)S[SiH2]C1=O   reaction energy -18 ± 2 kJ/mol   activation energy 209 ± 9 kJ/mol
  CC(C)=C1O[SiH]1S   reaction energy -18 ± 2 kJ/mol   activation energy 219 ± 2 kJ/mol
  C=C(C)/C(O)=[SiH]\S   reaction energy +110 ± 2 kJ/mol   activation energy 222 ± 2 kJ/mol
  CC1=C([SiH2]S)OC1   reaction energy +94 ± 2 kJ/mol   activation energy 225 ± 2 kJ/mol
  C=C(C)/C=[O+]/[SiH2][S-]   reaction energy -10 ± 2 kJ/mol   activation energy 235 ± 2 kJ/mol
  CC1CS[SiH2]C1=O   reaction energy -49 ± 2 kJ/mol   activation energy 251 ± 9 kJ/mol

---

From CCC(Cl)(CS)N(C)C
  CCC(Cl)([CH-]S)[NH+](C)C   reaction energy +276 ± 3 kJ/mol   activation energy 284 ± 3 kJ/mol
  C=S.CCC(Cl)N(C)C   reaction energy +99 ± 3 kJ/mol   activation energy 342 ± 3 kJ/mol
  C[C@@H](CS)[C@H](Cl)N(C)C   reaction energy -17 ± 3 kJ/mol   activation energy 521 ± 3 kJ/mol

---

From C=C(C#CC(N)F)CC
  C=C(C#CC=N)CC.F   reaction energy +52 ± 3 kJ/mol   activation energy 176 ± 3 kJ/mol
  CCC1=C=[C-]C(F)[NH2+]C1   reaction energy +291 ± 3 kJ/mol   activation energy 297 ± 3 kJ/mol
  CCC(C)=C=C1NC1F   reaction energy +110 ± 3 kJ/mol   activation energy 332 ± 3 kJ/mol
  CC1(C#CC(N)F)CC1   reaction energy +31 ± 3 kJ/mol   activation energy 341 ± 9 kJ/mol
  C#CC(=C)CC.N=CF   reaction energy +79 ± 3 kJ/mol   activation energy 383 ± 3 kJ/mol
  C=C(/C=C1/NC1F)CC   reaction energy +48 ± 3 kJ/mol   activation energy 400 ± 3 kJ/mol

---

From O=C(O)N(O)B(O)O
  O/N=C(\O)OB(O)O   reaction energy +22 ± 2 kJ/mol   activation energy 127 ± 2 kJ/mol
  O=C=O.ONB(O)O   reaction energy +19 ± 2 kJ/mol   activation energy 220 ± 2 kJ/mol

---

From CC(C)C(C)(N)C(O)=S
  CC(C)C(C)(N)C(=O)S   reaction energy -5 ± 3 kJ/mol   activation energy 129 ± 3 kJ/mol
  C/C(N)=C(/O)S.C=CC   reaction energy +151 ± 3 kJ/mol   activation energy 214 ± 3 kJ/mol
  C=C(C(O)=S)C(C)C.N   reaction energy +71 ± 3 kJ/mol   activation energy 299 ± 3 kJ/mol
  CC(C)C(C)N.O=C=S   reaction energy -24 ± 3 kJ/mol   activation energy 321 ± 3 kJ/mol

---

From C[C@@H]1CC[C@H]2CC1=CN2
  C[C@@H]1CC[C@H]2C[C@@]13CN23   reaction energy +69 ± 3 kJ/mol   activation energy 272 ± 9 kJ/mol
  C[C@@H]1CC[C@@H]2N[C@H]3[C@@H]2[C@H]31   reaction energy 0 ± 3 kJ/mol   activation energy 319 ± 3 kJ/mol